Retro-[2+1] cycloaddition: 4 computed examples (electronic energies, gas phase)

(barrier; kJ/mol)
CC(C)(N[SiH2]O)C1(N=S)CO1 | C=O.CC(C)(C#[N+][S-])N[SiH2]O | 82 ± 9
C[C@]12CP(Cl)[C@@]1(Br)C2=O | CC1=C(Br)P(Cl)C1.[C-]#[O+] | 111 ± 3
CC[C@H]1C(=O)[C@@H]1S | CC/C=C/S.[C-]#[O+] | 119 ± 2
N#CC1(CO)OC1=N | N#CC(=O)CO.[C-]#[NH+] | 122 ± 2